Computed reactions and their energies (electronic energies, gas phase; products apart; ±3 kJ/mol)

# N=C1C[BH-](OC2=[NH+]CC2F)C1
- N=C1CBO[C@@]2(C1)NC[C@@H]2F: reaction energy -158 kJ/mol
- C=CF.N=C1CBC1.N=C=O: reaction energy 132 kJ/mol
- N=C1C[BH-](OC2=C(F)C[NH2+]2)C1: reaction energy 156 kJ/mol